Lowest calculated barriers found (gas phase, no zero-point energy)

From CC1S/C1=N/CC(O)=S

| product | reaction energy (kJ/mol) | barrier (kJ/mol) |
|---|---|---|
| CCC(=S)/N=C/C(O)=S | -50 ± 3 | 189 ± 3 |
| CCC(=S)/N=C\C(O)=S | -37 ± 3 | 192 ± 3 |
| C[C@H]1S[C@@]12N=C[C@H](O)S2 | -43 ± 3 | 217 ± 3 |
| C=C/C(S)=N\CC(O)=S | -22 ± 3 | 229 ± 9 |